Calculated reactions (electronic energies, gas phase; relative to separate molecules; closed-shell steps only)

reaction, barrier (kJ/mol)
CN1CCC1=O.F/C=C/C1CN1>>CN1CC[C@@]1(O)N1C[C@@H]1/C=C/F,210 ± 4
CN1CCC1=O.F/C=C/C1CN1>>CN1CC[C@@]1(O)[C@H](F)/C=C1/CN1,241 ± 4
CC1CC(=O)CCN1Br>>C=CN(Br)CCC(=C)O,247 ± 3
CC1CC(=O)CCN1Br>>CC1C=C(O)CCN1Br,293 ± 3
CC1CC(=O)CCN1Br>>CC1CC(O)=CCN1Br,293 ± 3
C=CO/C(=C/C)C(=C)C>>C=COC(C=C)=C(C)C,160 ± 2
C=CO/C(=C/C)C(=C)C>>C#C.C=C(C)C(=O)CC,259 ± 2
C=CO/C(=C/C)C(=C)C>>C.C=C=C(C=C)OC=C,405 ± 2
C#CCNC1CCO1>>C#CCNC=C.C=O,166 ± 2
C#CCNC1CCO1>>C=C=C.N=C1CCO1,198 ± 2
C#CCNC1CCO1>>C#CCNC=O.C=C,225 ± 2
C#CCNC1CCO1>>C=C=CCCOC=N,274 ± 2
C/C(=C/O)C(N)OO>>C/C(C=O)=C/N.OO,120 ± 2
C/C(=C/O)C(N)OO>>C/C(C=O)=C\OO.N,129 ± 2
CCC/C=C(\N)C(C)S>>CCCC[C@@]1(N)S[C@@H]1C,155 ± 3
CCC/C=C(\N)C(C)S>>C=C/C(N)=C/CCC.S,268 ± 3
CCC/C=C(\N)C(C)S>>C=C.C=C[C@@H](N)[C@@H](C)S,279 ± 3
CCC/C=C(\N)C(C)S>>CCCCC(=N)C(C)S,294 ± 3
CCC/C=C(\N)C(C)S>>C=CC(=N)C(C)S.CC,298 ± 3
C/C(C=O)=N\CCS>>C=NC(C)C=O.C=S,210 ± 2
N#C[C@@]1(Cl)C[C@]1(S)CCl>>N=C=C(Cl)CC(=S)CCl,156 ± 3
N#C[C@@]1(Cl)C[C@]1(S)CCl>>C=C(C#N)C(S)(Cl)CCl,206 ± 9
N#C[C@@]1(Cl)C[C@]1(S)CCl>>N=C=C(Cl)C/C(S)=C/Cl,251 ± 3
N#C[C@@]1(Cl)C[C@]1(S)CCl>>C=C(S)CC(Cl)(Cl)C#N,269 ± 9
N#C[C@@]1(Cl)C[C@]1(S)CCl>>Cl.N#CC1=CC1(S)CCl,323 ± 3